Calculated reactions, lowest barriers found (gas phase, no zero-point energy; reactants and products apart; closed-shell steps only; machine-learned potential)

**CO/C(SC)=C(/N=O)PC**
- CO/N=C(/PC)C(=S)OC: energy change -14.3 ± 0.7 kcal/mol, barrier 51.9 ± 0.8 kcal/mol

**CCC(F)=C=NC[C@@H]1O[C@@H]1O**
- CCC(F)=C=NCC(=O)CO: energy change -17.3 ± 0.8 kcal/mol, barrier 46.9 ± 0.8 kcal/mol

**C#CC1CN1.Oc1ccccc1**
- C=C([C@@H]1C=CC=CC1=O)[C@@H]1CN1: energy change -18.2 ± 0.9 kcal/mol, barrier 32.8 ± 0.8 kcal/mol
- OC1=CC=CCC1C=C=C1CN1: energy change 16.9 ± 0.9 kcal/mol, barrier 50.4 ± 0.9 kcal/mol

**CC(=O)O.CS(=O)C1CN1**
- CS(=O)C1CN1C(C)(O)O: energy change 3.5 ± 0.7 kcal/mol, barrier 41.5 ± 0.7 kcal/mol
- [CH2-][S+](OC(C)(O)O)C1CN1: energy change 32.6 ± 0.7 kcal/mol, barrier 48.7 ± 0.7 kcal/mol
- C[S+](OC(C)(O)O)[C-]1CN1: energy change 39.2 ± 0.7 kcal/mol, barrier 51.6 ± 0.7 kcal/mol

**CCCC(N)(OC)C(C)C**
- CCCC(=N)C(C)C.CO: energy change 13.6 ± 0.7 kcal/mol, barrier 53.0 ± 0.7 kcal/mol
- CCCC([NH3+])(OC)[C-](C)C: energy change 76.8 ± 0.7 kcal/mol, barrier 78.4 ± 0.7 kcal/mol
- CCC.COC(=N)C(C)C: energy change 6.9 ± 0.7 kcal/mol, barrier 93.5 ± 0.7 kcal/mol
- C.CO[C@@]1(N)CCC[C@H]1C: energy change 3.9 ± 0.7 kcal/mol, barrier 114.3 ± 2.1 kcal/mol

**CC(=O)CC1CN1.[SiH4]**
- C[C@@H](C[C@H]1CN1)O[SiH3]: energy change -37.5 ± 0.6 kcal/mol, barrier 34.6 ± 0.6 kcal/mol

**C=C1NC1=O.FC1=CCN=N1**
- O=C1N[C@@]12C[C@H]1CN2N=C1F: energy change -34.0 ± 0.8 kcal/mol, barrier 18.8 ± 0.8 kcal/mol
- O=C1NC1Cn1nccc1F: energy change -54.3 ± 0.8 kcal/mol, barrier 28.0 ± 0.8 kcal/mol
- O=C1N=C1CC1(F)CCN=N1: energy change -35.3 ± 0.8 kcal/mol, barrier 28.1 ± 0.8 kcal/mol
- C=C1N=C1OC1(F)CCN=N1: energy change -11.4 ± 0.8 kcal/mol, barrier 37.2 ± 0.8 kcal/mol

**BrC1CN1.O=CO**
- OC(O)N1CC1Br: energy change -1.5 ± 0.5 kcal/mol, barrier 38.2 ± 0.5 kcal/mol
- O[C@@H]1CN[C@@H](Br)O1: energy change -24.7 ± 0.5 kcal/mol, barrier 78.8 ± 0.5 kcal/mol

**CC[Si@@](C)(CS)S[C@](C)(N)[SiH3]**
- CC(=N)[SiH3].CC[Si](C)(S)CS: energy change 16.3 ± 0.8 kcal/mol, barrier 35.1 ± 0.8 kcal/mol

**C/C(=C(\O)Cl)C(C)C[SiH3]**
- CC(=C=O)C(C)C[SiH3].Cl: energy change 11.6 ± 0.6 kcal/mol, barrier 45.6 ± 0.6 kcal/mol
- C/C=C(\C)C(O)Cl.C=[SiH2]: energy change 41.2 ± 0.6 kcal/mol, barrier 64.8 ± 0.7 kcal/mol
- C[C@H](C(=O)Cl)[C@@H](C)C[SiH3]: energy change -17.0 ± 0.6 kcal/mol, barrier 65.0 ± 0.6 kcal/mol

**CSC1CN1.O**
- CO.SC1CN1: energy change 15.7 ± 0.4 kcal/mol, barrier 78.9 ± 0.4 kcal/mol

**CC(=O)OC1CN1.CNC**
- CC(=O)OC(N)CN(C)C: energy change -38.8 ± 0.7 kcal/mol, barrier 57.0 ± 0.7 kcal/mol